Isomers, calculated energies in kJ/mol (gas phase, no zero-point energy; best shapes found; from a machine-learned potential, ±3 kJ/mol)

C[C@@H]1OP(F)[C@@H](F)[C@H]1O  0
CP(F)[C@@H](F)[C@@H](O)C=O  101
CP(F)C(F)/C(O)=C\O  139

ClC1CNc2ccoc2C1  0
C#CC1=C(O)CC(Cl)CN1  136
C#C[C@@H]1NC[C@@H](Cl)CC1=O  140
C#C[C@@H]1NC[C@@H](Cl)C=C1O  168
C#C/C=C(/O)CC(Cl)C=N  187
C#C[C@@H]1N2C[C@@H](Cl)C[C@@]12O  212
Cl[C@@H]1CNC2=C=CO[C@H]2C1  213